Substituent effects on [R]CC(OC(C)=O)B(O)O (loss of acetic acid), calculated (gas phase, electronic energies; lowest routes found; from a machine-learned potential, ±3 kJ/mol)

R = amino: CC(=O)OC(CN)B(O)O → CC(=O)O.N/C=C\B(O)O

barrier, kJ/mol
C=CCC(OC(C)=O)B(O)O → C=C/C=C\B(O)O.CC(=O)O: 209
CC(=O)OC(C)B(O)O → C=CB(O)O.CC(=O)O: 196
CC(=O)OC(CC1CC1)B(O)O → CC(=O)O.OB(O)/C=C\C1CC1: 224
CC(=O)O[C@@H](C[C@H]1CO1)B(O)O → CC(=O)O.OB(O)/C=C\C1CO1: 218
CC(=O)OC(CN)B(O)O → CC(=O)O.N/C=C\B(O)O: 212
CC(=O)OC(CO)B(O)O → CC(=O)O.O/C=C\B(O)O: 215